[3+2] cycloaddition, calculated barrier (gas phase, no zero-point energy; relative to separate molecules)

barrier in kJ/mol
CN=[N+]=[N-].c1ccncc1>>CN1N=N[C@H]2C=CC=N[C@H]21  131 ± 3
CN=[N+]=[N-].c1cc[nH]c1>>CN1N=N[C@H]2NC=C[C@H]21  119 ± 3
C=[O+][O-].O=C(O)CCS>>OC1(CCS)OCOO1  -1 ± 3
C=CCCS.C=[O+][O-]>>SCCC1COOC1  3 ± 2
C=CC(=C)OC.[N-]=[N+]=NCc1ccc(F)cc1>>C=CC1(OC)CN=NN1Cc1ccc(F)cc1  85 ± 5
C=P.[N-]=[N+]=NC[N+](=O)[O-]>>O=[N+]([O-])CN1CPN=N1  31 ± 3
C=C(C)CS.C=[N+]=[N-]>>CC1(CS)CN=NC1  73 ± 2
C=[O+][O-].N#Cc1ccc(CN=[N+]=[N-])cc1>>N#CC1=C[C@H]2COO[C@@]2(CN=[N+]=[N-])C=C1  26 ± 4
C=CC(=C)OC.CN=[N+]=[N-]>>C=CC1(OC)CN(C)N=N1  105 ± 3
[N-]=[N+]=NCc1ccc(F)cc1.c1cc[nH]c1>>Fc1ccc(CN2N=N[C@H]3C=CN[C@H]32)cc1  125 ± 5
[N-]=[N+]=NCC(F)F.c1cc[nH]c1>>FC(F)CN1N=N[C@H]2C=CN[C@H]21  115 ± 4
CC(=O)O.CP(C)CN=[N+]=[N-]>>CP(C)CN1N=NOC1(C)O  135 ± 3
N#CCCN=[N+]=[N-].c1ccoc1>>N#CCCN1N=N[C@H]2C=CO[C@H]21  109 ± 4
C=P.[N-]=[N+]=NCC1CO1>>C1N=NN(CC2CO2)P1  20 ± 3
C=[N+](C)[O-].O=CCS>>CN1COC(CS)O1  36 ± 2
C=CC(=C)OC.[N-]=[N+]=NCO>>C=CC1(OC)CN=NN1CO  92 ± 3
N#CCCN=[N+]=[N-].c1ccncc1>>N#CCCN1N=N[C@H]2N=CC=C[C@H]21  150 ± 4
[N-]=[N+]=NCC(F)F.c1cc[nH]c1>>FC(F)CN1N=N[C@H]2NC=C[C@H]21  119 ± 4
CN=[N+]=[N-].SCCc1ccccc1>>CN1N=N[C@H]2C=CC(CCS)=C[C@H]21  142 ± 4
C=COC.[N-]=[N+]=NCC(F)(F)F>>COC1CN(CC(F)(F)F)N=N1  94 ± 4
C=CC(=C)OC.[N-]=[N+]=NCc1ccc(F)cc1>>C=C(OC)C1CN=NN1Cc1ccc(F)cc1  79 ± 5
CS(=O)(=O)CN=[N+]=[N-].c1ccncc1>>CS(=O)(=O)CN1N=N[C@H]2C=NC=C[C@H]21  157 ± 4
C=CN(C)C.CC#CCS>>CC1=C(CS)C[CH-][N+]1(C)C  143 ± 3
C=CC(=C)C.[N-]=[N+]=NCC1CCC1>>C=CC1(C)CN(CC2CCC2)N=N1  98 ± 4
C=CO.[N-]=[N+]=NCF>>OC1CN=NN1CF  79 ± 2